Addition, calculated (electronic energies, gas phase; relative to separate molecules; closed-shell steps only)

(barrier, reaction energy; kJ/mol)
- BO.O=C=CC(F)(F)F → BO/C(O)=C/C(F)(F)F: 162 ± 3, -47 ± 3
- Br.C#C/C=C/N(C)C → C=C=CC(Br)N(C)C: 20 ± 2, -78 ± 2
- C=CC=C.CC(=O)OC=C=O → C=CCCOC(=C)OC=C=O: 237 ± 2, +78 ± 2
- C#[N+][O-].CN(C)/C=C/C(F)F → C[N+](C)(/C=N\[O-])/C=C/C(F)F: 84 ± 3, +55 ± 3
- CS.NCC=C=O → CS/C(O)=C/CN: 128 ± 2, -88 ± 2
- BC.O=C=CO → CBO/C=C\O: 4 ± 2, -311 ± 2
- C#N.CS(=O)(=O)C=C=O → C=NOS(C)(=O)=C=C=O: 336 ± 3, +251 ± 3
- CN(C)/C=C/CC#N.S → CN(C)/C=C/C[C]NS: 236 ± 3, +198 ± 3
- CBC.CC(=O)C=C=O → CB(C)O/C=C\C(C)=O: 39 ± 3, -216 ± 3
- C=CO.O=C=CC1CC1 → C=COC(=O)CC1CC1: 160 ± 2, -152 ± 2